Isomers, calculated energies in kJ/mol (gas phase, electronic energies; best shapes found; from a machine-learned potential, ±2 kJ/mol)

| isomer | energy |
|---|---|
| CN1[C@@H]2CO[C@@]1(N)C2 | 0 |
| CNC1CC=NOC1 | 66 |
| C=CCON/C=N/C | 151 |
| CN1[C@@H]2CON[C@H]1C2 | 158 |
| C=CNOC/C=N/C | 162 |
| CN1C=CC1CON | 222 |